Isomers, calculated energies in kcal/mol (electronic energies, gas phase; best shapes found; from a machine-learned potential, ±0.6 kcal/mol)

isomer,energy
N#CCC(F)Cl,0.0
N#CC(F)CCl,6.3
N#CC(Cl)CF,6.8
N=C=CC(F)Cl,24.8

isomer,energy
C=C/C(O)=C(/N)CC,0.0
CCC(N)CC=C=O,1.5
CCC(=N)C/C=C/O,1.6
C=C/C(O)=C(\N)CC,3.2
CCC1(N)CC=C1O,11.0

isomer,energy
C/C(Cl)=N/[C@@H]1CC[C@@H](O)N=N1,0.0
C/C(Cl)=N/C(CCC=O)N=N,6.7
CCC(/N=N\C=O)/N=C(/C)Cl,10.0

isomer,energy
N=C[C@H](NC=O)[C@@H](O)F,0.0
N[C@@H]1OC=N[C@@H]1[C@@H](O)F,0.3
N=C[C@H](/N=C\O)[C@@H](O)F,11.3

isomer,energy
NCC1=C(Br)CC1C(=O)F,0.0
C=C(N)C1(Br)CC=C(F)O1,5.9
C=C1[C@@H](C(=N)F)C[C@]1(O)Br,8.4
C=C1C(Br)=C[C@@H]1[C@@](N)(O)F,11.0
C=C1[C@@H]2C[C@@]1(Br)O[C@@]2(N)F,15.4
N[C@@]1(F)OCC2=C(Br)C[C@@H]21,16.4

isomer,energy
CCC(CC(C)C)[SiH2]O,0.0
CC[C@@H](O)C[C@H]([SiH3])CC,39.8
CC[C@@H]([SiH3])CC[C@@H](C)O,40.7
CC[C@@H]([SiH3])C[C@@H](C)CO,42.8